Calculated reactions (electronic energies, gas phase; relative to separate molecules; closed-shell steps only)

reaction, barrier (kJ/mol)
CC1(C)N=COC1F>>[C-]#[N+]C(C)(C)C(O)F  270 ± 2
CC1(C)N=COC1F>>CC(C)(C=O)/N=C\F  300 ± 2
CC1(C)N=COC1F>>CC1(C)N[C]OC1F  307 ± 2
CC1(C)N=COC1F>>C/C(=N/C=O)C(C)F  313 ± 2
C#C[C@H]1C[C@H]1C.CN1CC=CS1>>C#C[C@H]1[C@@H]2SN(C)C[C@@H]2C[C@H]1C  262 ± 9
CN1[C@H]2C=CSC[C@H]21>>C=NC1C=CCSC1  142 ± 2
CN1[C@H]2C=CSC[C@H]21>>C=CN(C)/C=C\C=S  154 ± 2
CN1[C@H]2C=CSC[C@H]21>>C/N=C1\CC=CSC1  202 ± 9
CN1[C@H]2C=CSC[C@H]21>>CN1C=CCSC=C1  260 ± 2
CC(C)C1(C)NCC[SiH2]1>>CC(C)C1(C)[NH2+]CC[SiH-]1  249 ± 3
CC(C)C1(C)NCC[SiH2]1>>CC(C)C1(C)[NH2+]C[CH-][SiH2]1  265 ± 3
CC(C)C1(C)NCC[SiH2]1>>C=NC(C)([SiH2]C)C(C)C  316 ± 9
CC(C)C1(C)NCC[SiH2]1>>C.CC(C)C1=NCC[SiH2]1  329 ± 9